Computed reactant, transition state and product (gas phase, no zero-point energy; ±0.5 kcal/mol)

O=C(Br)OC1=CC1 → C#CCOC(=O)Br

Start (Å)
O -0.194 -1.960 0.911
C -0.388 -1.869 -0.250
Br -0.827 -3.335 -1.384
O -0.348 -0.757 -1.016
C -0.045 0.408 -0.379
C 0.131 1.673 -0.532
C 0.296 1.085 0.885
H 0.166 2.563 -1.126
H -0.480 1.261 1.622
H 1.294 0.975 1.297

Saddle point (Å), 42.1 kcal/mol above the start
O -0.143 -1.566 0.833
C -0.369 -1.607 -0.368
Br -0.787 -3.344 -1.154
O -0.370 -0.662 -1.206
C 0.026 0.776 -0.318
C 0.146 1.957 -0.712
C 0.234 0.530 1.042
H 0.194 2.870 -1.259
H -0.566 0.690 1.749
H 1.237 0.398 1.421

Product (Å), -16.6 kcal/mol from the start
O -0.141 -1.243 0.536
C -0.415 -1.475 -0.740
Br -0.744 -3.366 -0.909
O -0.471 -0.734 -1.660
C 0.174 1.206 0.110
C 0.222 2.223 -0.533
C 0.163 0.088 1.039
H 0.254 3.096 -1.135
H -0.578 0.262 1.815
H 1.140 -0.014 1.504

Changing bonds at start, saddle and product (Å; atoms numbered as listed): O4–C5 1.36, 1.74, 2.70; C6–C7 1.54, 2.26, 2.65; O1–C7 3.08, 2.14, 1.45